Easiest reactions found, calculated (electronic energies, gas phase; reactants and products apart; closed-shell steps only; from a machine-learned potential)

**CBC.N#C/C=C/CCl**

| product | barrier (kJ/mol) | reaction energy (kJ/mol) | kind |
|---|---|---|---|
| CB(C)C(CCl)CC#N | 35 ± 3 | -146 ± 3 | addition |
| CB[C@H](C#N)[C@H](C)CCl | 87 ± 3 | -112 ± 3 |  |
| CB(C)N=C=CCCCl | 127 ± 3 | -144 ± 3 | addition |
| CBN=C=CC(C)CCl | 235 ± 3 | -105 ± 3 |  |

**BO.N/C=C\CCl**

| product | barrier (kJ/mol) | reaction energy (kJ/mol) | kind |
|---|---|---|---|
| NCC(BO)CCl | 53 ± 2 | -112 ± 2 | addition |
| NC(BO)CCCl | 81 ± 2 | -109 ± 2 | addition |
| BOC(N)CCCl | 143 ± 2 | -61 ± 2 | addition |

**C=CC[C@]1(C)C[C@]1(C)O**

| product | barrier (kJ/mol) | reaction energy (kJ/mol) | kind |
|---|---|---|---|
| C=CCC(C)(C)C(C)=O | 263 ± 8 | -86 ± 2 |  |
| C.C=CCC1(C)CC1=O | 405 ± 2 | +98 ± 2 | loss of methane |

**C=CC(=C)C(=O)CCl**

| product | barrier (kJ/mol) | reaction energy (kJ/mol) | kind |
|---|---|---|---|
| O=C(CCl)C1=CCC1 | 172 ± 2 | +26 ± 2 | ring closure (ring of 4) |
| C=CC(=C)/C(O)=C\Cl | 271 ± 2 | +43 ± 2 | [1,3] hydrogen shift |

**C#CC/C=C/CCl.FB(F)F**

| product | barrier (kJ/mol) | reaction energy (kJ/mol) | kind |
|---|---|---|---|
| FB(F)/C=C(\F)C/C=C/CCl | 129 ± 3 | -3 ± 3 |  |

**CS(=O)(=O)/C=C/CCl.[SiH4]**

| product | barrier (kJ/mol) | reaction energy (kJ/mol) | kind |
|---|---|---|---|
| C[SH](=O)(/C=C/CCl)O[SiH3] | 171 ± 3 | +128 ± 3 | addition |
| CS(=O)(=CCCCl)O[SiH3] | 173 ± 3 | -44 ± 3 | addition |
| CS(=O)(=O)C([SiH3])CCCl | 203 ± 3 | -143 ± 3 | addition |
| CS(=O)(O)=CC([SiH3])CCl | 252 ± 3 | +53 ± 3 | addition |